Isomers, calculated energies in kJ/mol (electronic energies, gas phase; best shapes found; machine-learned potential, ±3 kJ/mol)

N[C@@H]1CC=C(CS)O[C@@H]1Br < N[C@@H]1CC[C@@]2(CS2)O[C@@H]1Br < C/C=C(/CS)OC(Br)C=N < N=CC/C=C(/CS)OCBr ≈ C=C[C@@H](CS)O[C@H](Br)C=N < N=CC/C=C(/CS)[OH+][CH-]Br
0, 6, 96, 113, 113, 389